[R]CC(=O)F with hydrogen bromide: calculated barriers against R (gas phase, electronic energies; reactants and products apart; lowest routes found; machine-learned potential)

R = mercapto: Br.O=C(F)CS → F.O=C(Br)CS

| R | barrier (kJ/mol) | reaction energy (kJ/mol) |
|---|---|---|
| nitro | 130 ± 2 | 2 ± 3 |
| trifluoromethyl | 142 ± 3 | 9 ± 3 |
| 4-pyridyl | 110 ± 3 | 6 ± 3 |
| 2-hydroxyethyl | 108 ± 2 | 8 ± 2 |
| cyclobutyl | 99 ± 3 | 7 ± 3 |
| 2-oxopropyl | 107 ± 3 | 9 ± 3 |
| hydroxymethyl | 115 ± 2 | 10 ± 2 |
| 2-thienyl | 125 ± 3 | 6 ± 3 |
| oxiranyl | 112 ± 2 | 9 ± 2 |
| formyl | 117 ± 2 | 10 ± 2 |
| allyl | 106 ± 2 | 8 ± 2 |
| methoxymethyl | 101 ± 2 | 8 ± 2 |
| fluoromethyl | 111 ± 2 | 10 ± 2 |
| mercapto | 107 ± 2 | 4 ± 2 |
| methoxy | 115 ± 2 | 4 ± 2 |
| silyl | 102 ± 2 | 6 ± 2 |
| fluoro | 128 ± 2 | 5 ± 2 |
| cyano | 143 ± 2 | 8 ± 2 |
| benzyl | 100 ± 4 | 7 ± 4 |
| H | 110 ± 2 | 9 ± 2 |